Computed reactions, easiest found (gas phase, electronic energies; reactants and products apart; closed-shell steps only; machine-learned potential)

C=NC1=C(O)CCCC1=C
  C=C1CCCC(=O)/C1=N\C   barrier 142 ± 3 kJ/mol   ΔE = 1 ± 3 kJ/mol  ([1,5] hydrogen shift)
  C=NC1=C(C)CCCC1=O   barrier 326 ± 3 kJ/mol   ΔE = -34 ± 3 kJ/mol  ([1,5] hydrogen shift)
  C=NC(=C=O)C(=C)CCC   barrier 398 ± 3 kJ/mol   ΔE = 104 ± 3 kJ/mol

O=C(c1ccc(C(F)(F)F)cc1)C1CO1
  CC(=O)C(=O)c1ccc(C(F)(F)F)cc1   barrier 241 ± 10 kJ/mol   ΔE = -114 ± 4 kJ/mol
  O=CCC(=O)c1ccc(C(F)(F)F)cc1   barrier 265 ± 10 kJ/mol   ΔE = -103 ± 4 kJ/mol

C=CCC(S)(C#N)NCC
  C=CCC([S-])(C#N)[NH2+]CC   barrier 120 ± 3 kJ/mol   ΔE = 66 ± 3 kJ/mol  ([1,3] hydrogen shift)
  C=CC/C(C#N)=N/CC.S   barrier 165 ± 3 kJ/mol   ΔE = 50 ± 3 kJ/mol  (loss of hydrogen sulfide)
  C=CC.CCNC(=S)C#N   barrier 169 ± 3 kJ/mol   ΔE = 17 ± 3 kJ/mol  (loss of propene)
  CCN[C@@]1(C#N)C[C@H](C)S1   barrier 223 ± 9 kJ/mol   ΔE = -38 ± 3 kJ/mol
  C=CC/C(=[NH+]/CC)C(=N)[S-]   barrier 279 ± 3 kJ/mol   ΔE = 26 ± 3 kJ/mol
  C=C=C.CCNC(S)=C=N   barrier 344 ± 3 kJ/mol   ΔE = 258 ± 3 kJ/mol

CC/C=[S+]/C
  CC1C[S+]1C   barrier 193 ± 2 kJ/mol   ΔE = -16 ± 1 kJ/mol
  C[S+]=C(C)C   barrier 215 ± 2 kJ/mol   ΔE = -38 ± 1 kJ/mol
  CCC(C)=[SH+]   barrier 303 ± 9 kJ/mol   ΔE = -8 ± 1 kJ/mol

CSC(C)(C)C(O)=S
  CSC(C)(C)C(=O)S   barrier 114 ± 2 kJ/mol   ΔE = -16 ± 2 kJ/mol  ([1,3] hydrogen shift)
  C=S.CC(C)=C(O)S   barrier 186 ± 2 kJ/mol   ΔE = 166 ± 2 kJ/mol
  CSC(C)C.O=C=S   barrier 297 ± 2 kJ/mol   ΔE = -38 ± 2 kJ/mol
  COC(=S)C(C)(C)S   barrier 322 ± 2 kJ/mol   ΔE = 35 ± 2 kJ/mol

C#CCC(O)Cl.O[C@@H]1N=C[C@H]1F
  O[C@@H]1N[C@H](C=C=C[C@@H](O)Cl)[C@H]1F   barrier 121 ± 4 kJ/mol   ΔE = -112 ± 4 kJ/mol  (addition)

C[C@@H]1N[C@H](C=O)O1
  CC=N.O=CC=O   barrier 160 ± 2 kJ/mol   ΔE = 17 ± 2 kJ/mol  (retro-[2+2] cycloaddition)
  CC=O.N=CC=O   barrier 168 ± 2 kJ/mol   ΔE = -1 ± 2 kJ/mol  (retro-[2+2] cycloaddition)

C/C(C(=O)CNS)=C(\O)F
  CC(=C=O)C(=O)CNS.F   barrier 205 ± 3 kJ/mol   ΔE = 22 ± 3 kJ/mol  (loss of hydrogen fluoride)
  C/C(C=O)=C(\O)F.C=[NH+][S-]   barrier 224 ± 3 kJ/mol   ΔE = 121 ± 3 kJ/mol
  C=C(O)/C(C)=C(/O)F.N=S   barrier 228 ± 3 kJ/mol   ΔE = 194 ± 9 kJ/mol
  CC(C(=O)F)C(=O)CNS   barrier 281 ± 3 kJ/mol   ΔE = -69 ± 3 kJ/mol